Calculated reactions and barriers (electronic energies, gas phase; products apart; machine-learned potential)

CCC(=C=O)[C:1](C)([OH:2])[O:3]C>>CCC(=C=O)[C:1](C)=[O:2].C[OH:3]
broken C1–O3, O2–H4; formed O3–H4
barrier 40.1 ± 0.4 kcal/mol, ΔE = 2.0 ± 0.4 kcal/mol

CCC(=[C:1]=O)[C:2](C)(O)[O:3][CH3:4]>>CC/C([CH:1]=O)=[C:2](/C)O.[O:3]=[CH2:4]
broken C2–O3, C4–H5; formed C1–H5
barrier 50.1 ± 0.4 kcal/mol, ΔE = 8.4 ± 0.4 kcal/mol

CCC(=C=O)[C:1](OC)([CH3:2])[OH:3]>>CCC(=C=O)[C:1](OC)=[CH2:2].[OH2:3]
broken C1–O3, C2–H4; formed O3–H4
barrier 56.5 ± 0.4 kcal/mol, ΔE = 13.3 ± 0.4 kcal/mol

CC[C:1](=C=O)[C:2](C)(OC)[OH:3]>>CC[CH:1]=C=O.CO[C:2](C)=[O:3]
broken C1–C2, O3–H4; formed C1–H4
barrier 58.1 ± 0.4 kcal/mol, ΔE = -3.5 ± 0.4 kcal/mol

COC(C)(O)[C:2](C[CH3:1])=[C:3]=O>>COC(C)(O)[C:2]1([CH:3]=O)C[CH2:1]1
broken C1–H4; formed C1–C2, C3–H4
barrier 63.0 ± 2.0 kcal/mol, ΔE = 1.8 ± 0.4 kcal/mol

C[CH2:1]/C(Cl)=C(\C=[S:2])CO>>C/[CH:1]=C(Cl)/C(=C\[SH:2])CO
broken C1–H3; formed S2–H3
barrier 27.7 ± 0.6 kcal/mol, ΔE = 3.4 ± 0.6 kcal/mol

C[CH2:1]/[C:2](Cl)=C(\C=[S:3])CO>>C[C@@H:1]1[C@H:2](Cl)C(CO)=C[S:3]1
broken C1–H4; formed C1–S3, C2–H4
barrier 60.0 ± 0.6 kcal/mol, ΔE = -15.4 ± 0.6 kcal/mol

C[CH2:1]/C(Cl)=C(\C=[S:2])C[OH:3]>>C/[CH:1]=C(Cl)/C(=C/[SH:2])C[OH:3]
broken C1–H4, O3–H5; formed S2–H5, O3–H4
barrier 61.2 ± 0.6 kcal/mol, ΔE = 3.3 ± 0.6 kcal/mol

C[CH2:1]/C(Cl)=C(\C=S)[CH2:2][OH:3]>>C/[CH:1]=C(\Cl)C(C=S)=[CH2:2].[OH2:3]
broken C1–H4, C2–O3; formed O3–H4
barrier 66.8 ± 0.6 kcal/mol, ΔE = 13.1 ± 0.6 kcal/mol

CC/C(Cl)=C(/C[OH:3])[CH:1]=[S:2]>>CC/C(Cl)=C1/C[O:3][S:2][CH2:1]1
broken O3–H4; formed C1–H4, S2–O3
barrier 74.6 ± 0.6 kcal/mol, ΔE = 4.8 ± 0.7 kcal/mol

CC/[C:1](Cl)=[C:2](\C=S)C[OH:3]>>CC[C@@H:1](Cl)[C@:2]1(C=S)C[O:3]1
broken O3–H4; formed C1–H4, C2–O3
barrier 79.5 ± 0.7 kcal/mol, ΔE = 15.9 ± 0.7 kcal/mol